Calculated reactions, lowest barriers found (gas phase, no zero-point energy; reactants and products apart; closed-shell steps only)

C#N.N#C/C=C/CC(=O)O
* N#CC(C=N)/C=C/C(=O)O, barrier 33.5 ± 0.7 kcal/mol   ΔE -6.0 ± 0.7 kcal/mol  (addition)
* N#C/C=C/C=C(/O)OC=N, barrier 40.4 ± 0.7 kcal/mol   ΔE 8.8 ± 0.7 kcal/mol  (addition)
* O=C(O)CC1C=C=NC=N1, barrier 44.2 ± 0.7 kcal/mol   ΔE 29.9 ± 0.7 kcal/mol  ([4+2] cycloaddition)
* N=CN=C=C=CCC(=O)O, barrier 51.9 ± 0.7 kcal/mol   ΔE 30.1 ± 0.7 kcal/mol  (addition)
* N#CC(C=C=N)CC(=O)O, barrier 60.4 ± 0.8 kcal/mol   ΔE -1.5 ± 0.7 kcal/mol  (addition)
* C=NOC(=O)C/C=C/C#N, barrier 68.0 ± 0.7 kcal/mol   ΔE 32.9 ± 0.7 kcal/mol  (addition)
* N#CN=C=CCCC(=O)O, barrier 78.1 ± 0.8 kcal/mol   ΔE 9.0 ± 0.7 kcal/mol  (addition)
CCC1(C=O)CCNC1
* C=O.CCC1=CNCC1, barrier 56.0 ± 0.7 kcal/mol   ΔE 25.9 ± 0.6 kcal/mol  (loss of formaldehyde)
* C=CNC/C(=C\O)CC, barrier 62.7 ± 0.6 kcal/mol   ΔE 16.1 ± 0.7 kcal/mol
* CC[C@@]12CCN(C1)[C@H]2O, barrier 71.1 ± 2.1 kcal/mol   ΔE 21.2 ± 0.6 kcal/mol
* C=O.CCC1=CCNC1, barrier 74.0 ± 0.6 kcal/mol   ΔE 29.3 ± 0.6 kcal/mol  (loss of formaldehyde)
* C/C=C1\CCNC1.C=O, barrier 74.5 ± 0.7 kcal/mol   ΔE 30.1 ± 0.6 kcal/mol  (loss of formaldehyde)
* CC[C@@]12CCN(C1)[C@@H]2O, barrier 83.4 ± 0.7 kcal/mol   ΔE 19.3 ± 0.6 kcal/mol
* C=NCCC(C=O)CC, barrier 95.3 ± 0.7 kcal/mol   ΔE 12.6 ± 0.6 kcal/mol
* C=NCC(C)(C=O)CC, barrier 104.0 ± 0.7 kcal/mol   ΔE 10.7 ± 0.6 kcal/mol